[1,5] hydrogen shift, calculated (gas phase, no zero-point energy; closed-shell steps only; from a machine-learned potential)

barrier, reaction energy in kcal/mol
- C=N/C(C(C)=S)=C(\C)NN → C=NC(/C(C)=N/N)=C(\C)S: 7.2 ± 0.8, -0.6 ± 0.7
- C=C(N)C(=C)/C(C)=C\S → C=C(N)/C(C)=C(\C)C=S: 25.7 ± 0.6, -1.7 ± 0.6
- C#C/C(C=N)=[NH+]\[BH-]1PC1=C → C=C=C(C=N)NB1PC1=C: 26.9 ± 0.8, -19.8 ± 0.7
- C=C=N/C=C\S → C=C/N=C\C=S: 27.8 ± 0.5, -2.5 ± 0.4
- OC1=CCC(Cl)=N1 → OC1=NC(Cl)C=C1: 31.0 ± 0.5, -3.8 ± 0.5
- C=C/C(CF)=C(/C)CC → C/C=C(C)\C(=C/C)CF: 39.9 ± 0.7, -2.6 ± 0.6
- C/C=C(\N=N)C(C)C(=O)P → C=C/C(=N\N)C(C)C(=O)P: 43.6 ± 0.7, -3.0 ± 0.7
- OCC1=NC=CCC1 → OCC1=CCCC=N1: 46.9 ± 0.6, 3.5 ± 0.6
- N#CCC#CCN → N#C[CH-]C#CC[NH3+]: 54.5 ± 0.5, 44.4 ± 0.5
- CC/C(O)=C(/C)C(=S)NC → CCC(=O)/C(C)=C(/S)NC: 58.4 ± 0.8, 1.8 ± 0.7
- CCC1=C=CC(OC)=C1 → CCC1=CC(OC)=C=C1: 59.1 ± 2.2, 0.3 ± 2.0
- CC1=CC(C)=C(N)CO1 → C=C1C=C(C)C(N)CO1: 74.8 ± 0.6, 5.4 ± 0.6
- CS(=O)(=O)c1ccc(S)cc1 → CS(=O)(=O)C1C=CC(=S)C=C1: 89.6 ± 0.8, 19.8 ± 0.8
- OCc1ccc(S)cc1 → OC=C1C=CC(S)C=C1: 94.9 ± 0.6, 22.2 ± 0.6
- FC(F)c1ccc(Cl)cc1 → FC(F)=C1C=CC(Cl)C=C1: 101.0 ± 0.7, 30.3 ± 0.7